Partners for FC(F)(F)CS: lowest calculated barriers found (gas phase, no zero-point energy; relative to separate molecules; products apart, ions in contact; closed-shell steps only; machine-learned potential)

barrier and reaction energy in eV
hydrogen chloride → F.FC(F)(Cl)CS   2.50 ± 0.02   0.30 ± 0.02
isoprene → CC(C)=CCSCC(F)(F)F   1.38 ± 0.03   -1.00 ± 0.03
dimethylamine → CN.CSCC(F)(F)F   2.78 ± 0.03   -0.26 ± 0.03
ozone → O=[S+]CC(F)(F)F.[O-]O   0.52 ± 0.03   -1.94 ± 0.09
ethanol → CCOC(F)(F)CS.F   3.15 ± 0.03   -0.25 ± 0.03
methanol → CSCC(F)(F)F.O   2.84 ± 0.02   -0.60 ± 0.02
silane → FC(F)(F)CS[SiH3].[H][H]   2.13 ± 0.02   -0.35 ± 0.02
hydroxyborane → [OH2+][BH2-]SCC(F)(F)F   0.86 ± 0.02   -0.03 ± 0.02
hydrazine → NNCC(F)(F)F.S   3.03 ± 0.02   -0.02 ± 0.02
methylamine → CSCC(F)(F)F.N   2.81 ± 0.02   -0.44 ± 0.02